Computed reactions and their energies (gas phase, no zero-point energy; products apart; closed-shell steps only; ±3 kJ/mol)

O/N=C(\CC(F)F)C1CC1

| product | reaction energy (kJ/mol) | kind |
|---|---|---|
| [O-]/[NH+]=C(\CC(F)F)C1CC1 | 41 | [1,2] hydrogen shift |
| C=CC/C(CC(F)F)=N/O | -24 |  |
| C=C/C=C(/CC(F)F)NO | 24 |  |
| F.O/N=C(\C=C\F)C1CC1 | 84 | loss of hydrogen fluoride |
| ONC(CC(F)F)=C1CC1 | 101 | [1,3] hydrogen shift |
| C=C(N=O)C1CC1.FCF | 183 |  |
| O/C(CC(F)F)=N/C1CC1 | -126 |  |

---

C=CC(F)(F)C(N)=C=CC

| product | reaction energy (kJ/mol) | kind |
|---|---|---|
| CC(C#CN)CC=C(F)F | 32 | [3,3] sigmatropic shift |
| C/C=C1\C(=N)C(F)(F)C1C | -68 |  |
| C/C=C1\CCC(F)(F)C1=N | -158 |  |
| C=CC(F)F.CC=C=C=N | 123 |  |

---

CO/C(Cc1ccccc1)=N/O

| product | reaction energy (kJ/mol) | kind |
|---|---|---|
| CO[C@@]1(N=O)C[C@H]2C=CC=C[C@@H]21 | 292 |  |

---

CC(C)/C(C[SiH3])=N/O

| product | reaction energy (kJ/mol) | kind |
|---|---|---|
| CC(C)/C(C[SiH3])=[NH+]/[O-] | 36 | [1,2] hydrogen shift |
| C/C(=N\O[SiH3])C(C)C | -83 |  |
| CC(C)C#[N+][O-].C[SiH3] | 133 |  |
| CC(C)C(C[SiH3])N=O | 84 | [1,3] hydrogen shift |